Isomers by computed energy, kcal/mol (gas phase, no zero-point energy; best shapes found; machine-learned potential)

C=C1C[C@@H]2S[C@H]1C[C@H]2Cl  0.0
C=C1CC[C@@]2(Cl)C[C@@H]1S2  10.4 ± 0.6
C=CC(=C)CCC(=S)Cl  24.4 ± 0.6
ClC12CC=C(CC1)CS2  38.4 ± 0.7

O=CC1CN1  0.0
C1=CONC1  23.8 ± 0.4
C=CON=C  29.6 ± 0.4

C/C(=N/N)C(C)(F)OCS  0.0
C[C@@H]1N(N)SCO[C@@]1(C)F  1.8 ± 0.7
CC1/S(=N/N)COC1(C)F  31.5 ± 0.7
C[C@H](N=[NH2+])[C@](C)(F)OC[S-]  45.6 ± 2.1

N#C[C@@]1(CCl)C[C@@H]1C#CN  0.0
NC=C=CCN=C=C=CCl  38.5 ± 2.1
N=C=CC1CN=C=C1CCl  50.9 ± 2.1
NC#CC1CN=C=C1CCl  62.4 ± 2.1